Computed reactions, easiest found (gas phase, electronic energies; products apart; closed-shell steps only)

Start: C[C@@H]1C(N)=N[C@H]1Cl
1. C/C=C(N)/N=C/Cl; barrier 134 ± 2 kJ/mol   reaction energy 18 ± 2 kJ/mol
2. CC1=C(N)NC1Cl; barrier 372 ± 2 kJ/mol   reaction energy 54 ± 2 kJ/mol
3. CCC(Cl)N=C=N; barrier 378 ± 2 kJ/mol   reaction energy -12 ± 2 kJ/mol

Start: CO[C@@H]1C(=S)C(C)=C[C@H]1N
1. C=O.CC1=CC(N)C=C1S; barrier 197 ± 3 kJ/mol   reaction energy 72 ± 3 kJ/mol
2. COC1C(=[NH2+])CC(C)=C1[S-]; barrier 222 ± 3 kJ/mol   reaction energy 100 ± 3 kJ/mol
3. CO[C@@H]1C(=S)[C@H](C)[C@H]2N[C@H]21; barrier 286 ± 3 kJ/mol   reaction energy 71 ± 3 kJ/mol
4. COC1[C-]2[S+]3NC1CC23C; barrier 400 ± 3 kJ/mol   reaction energy 205 ± 3 kJ/mol

Start: [BH3-]/[NH+]=C/CN(C)C
1. BNCCN(C)C; barrier 124 ± 2 kJ/mol   reaction energy -117 ± 2 kJ/mol
2. B/N=C\CN(C)C.[H][H]; barrier 220 ± 2 kJ/mol   reaction energy 52 ± 2 kJ/mol
3. [BH3-]N[C]C[NH+](C)C; barrier 265 ± 2 kJ/mol   reaction energy 248 ± 2 kJ/mol
4. BN=CCN(C)C.[H][H]; barrier 298 ± 2 kJ/mol   reaction energy 52 ± 2 kJ/mol
5. [BH3-][NH2+]/C=C/N(C)C; barrier 353 ± 2 kJ/mol   reaction energy 20 ± 2 kJ/mol

Start: C=C(C)N(O)/C(Cl)=C/C
1. C=C[C-](Cl)[N+](O)=C(C)C; barrier 235 ± 3 kJ/mol   reaction energy 106 ± 3 kJ/mol
2. C=C1C[C@@H](C)[C@H](Cl)N1O; barrier 280 ± 9 kJ/mol   reaction energy -86 ± 3 kJ/mol

Start: CCSC(N)C(=O)NC
1. CCSC(N)/C(O)=N\C; barrier 202 ± 3 kJ/mol   reaction energy 71 ± 3 kJ/mol
2. CCS.CNC(=O)C=N; barrier 215 ± 3 kJ/mol   reaction energy 81 ± 3 kJ/mol
3. CCS[C@@H]1N[C@@]1(O)NC; barrier 250 ± 3 kJ/mol   reaction energy 154 ± 3 kJ/mol
4. CCS/C(N)=C(\O)NC; barrier 288 ± 3 kJ/mol   reaction energy 76 ± 3 kJ/mol
5. CCSCN.CN=C=O; barrier 377 ± 3 kJ/mol   reaction energy 88 ± 3 kJ/mol

Start: C[C@@H]1C[C@@H]1[C@](N)([SiH3])CS
1. C[C@@H]1C[C@@H]1C(=N)[SiH3].[CH2-][SH2+]; barrier 298 ± 3 kJ/mol   reaction energy 348 ± 3 kJ/mol
2. C=S.C[C@@H]1C[C@@H]1[C@H](N)[SiH3]; barrier 319 ± 3 kJ/mol   reaction energy 114 ± 3 kJ/mol
3. CC1CC1.N=C([SiH3])CS; barrier 412 ± 3 kJ/mol   reaction energy 74 ± 3 kJ/mol

Start: C[C@@H]1C[C@@](C)(SN)O1
1. C=C(C)SN.CC=O; barrier 214 ± 2 kJ/mol   reaction energy 42 ± 2 kJ/mol
2. C=CC.CC(=O)SN; barrier 246 ± 2 kJ/mol   reaction energy 0 ± 2 kJ/mol
3. C=C1CC(C)O1.NS; barrier 272 ± 2 kJ/mol   reaction energy 113 ± 2 kJ/mol
4. C=C(CC(C)O)SN; barrier 277 ± 2 kJ/mol   reaction energy -10 ± 2 kJ/mol
5. C/C(=C\C(C)O)SN; barrier 405 ± 2 kJ/mol   reaction energy -15 ± 2 kJ/mol
6. CC1=CC(C)O1.[NH3+][S-]; barrier 412 ± 2 kJ/mol   reaction energy 191 ± 2 kJ/mol

Start: CC1=CCSSC1(C)C
1. CC1=CCS(=S)C1(C)C; barrier 241 ± 9 kJ/mol   reaction energy 39 ± 3 kJ/mol
2. C/C(=C/C=S)C(C)(C)S; barrier 291 ± 3 kJ/mol   reaction energy 93 ± 3 kJ/mol
3. C[C@@]12CCSS[C@]1(C)C2; barrier 345 ± 9 kJ/mol   reaction energy 34 ± 3 kJ/mol